Retro-[4+2] cycloaddition, calculated barrier and reaction energy (electronic energies, gas phase; products apart; closed-shell steps only; from a machine-learned potential)

barrier, reaction energy in kcal/mol
- NC1C(O)=CN(N)C=C1Cl → C#CCl.N/C=C(O)/C=N/N: 80 ± 1, +51 ± 1
- BrC1=C[C@H]2CO[C@@H]1CS2 → BrC1=CCSC=C1.C=O: 48 ± 1, +21 ± 1
- CCC1OCC=C(O)O1 → C=CC(=O)O.CCC=O: 26 ± 1, -1 ± 1
- COC1=CCNC(=S)O1 → C=CC(=O)OC.N=C=S: 39 ± 1, -1 ± 1
- BrC1=C[C@H]2CO[C@@H]1CS2 → BrC1=COCC=C1.C=S: 45 ± 1, +39 ± 1
- COC1(C)OC(S)=C=CS1 → C#CC(=O)S.COC(C)=S: 11 ± 1, -9 ± 1
- CC1(Cl)CCC(CF)=C=N1 → C=C(C#N)CF.C=C(C)Cl: 24 ± 2, -12 ± 1
- CN1C=C(CO)CCC1 → C=C.C=C(/C=N/C)CO: 63 ± 1, +38 ± 1
- CC1=C(F)P(N)C(C)CO1 → C=CC.CC(=O)/C(F)=P/N: 40 ± 1, +25 ± 1
- CCC1=C(Cl)OCCC1Cl → C=C.CC/C(=C\Cl)C(=O)Cl: 50 ± 1, +22 ± 1